Calculated relative energies of isomers, kcal/mol (gas phase, no zero-point energy; best shapes found; machine-learned potential, ±0.6 kcal/mol)

CCNC1CCCC1=O  0.0
C=CC(NCC)C(=C)O  25.4
C=C[C@@H]1N(CC)[C@]1(C)O  32.9

---

CO[C@@H]1C[C@@H](S)CO1  0.0
COC(C)OCC=S  19.0
COC(CC=S)OC  20.3

---

CCCC(S)(C/C=N\N)OC  0.0
CCCC(S)(C/C=[NH+]\[NH-])OC  20.8
CCCC(S)(C[C]NN)OC  41.4

---

C=CN(C=O)COC  0.0
COC/N=C/CC=O  10.2
COCN1[C@@H]2CO[C@@H]21  56.4

---

Cc1cc(N)cs1  0.0
CC(=C=CN)C=S  45.8
CC1=C=C(N)CS1  51.2
CC#CC(N)C=S  53.8
C=C=C1[C@@H](N)[C@H]1S  72.2

---

OCC1=CCC(O)(S)C1  0.0
C/C=C(/CO)CC(O)=S  0.7
C/C(=C\CC(O)=S)CO  1.1
C=CC(CO)CC(=O)S  1.3
C=C(CO)CCC(O)=S  2.5